Easiest calculated reactions found for CP(C)CF, by partner (gas phase, electronic energies; reactants and products apart; closed-shell steps only; from a machine-learned potential)

barrier and reaction energy in kJ/mol
phosphaethene → CP(C)CCPF   205 ± 2   -212 ± 2
1,3-butadiene → C/C=C\CC(F)P(C)C   222 ± 9   -99 ± 3
hydrogen fluoride → C.CP(F)CF   270 ± 2   -53 ± 2
methylamine → CNCP(C)C.F   242 ± 2   -30 ± 2
nitrone → C=NC.CP(C)(=O)CF   162 ± 3   -267 ± 3
acetic acid → CC(=O)CP(C)CF.O   337 ± 3   +44 ± 3